Calculated start, saddle point and product (gas phase, no zero-point energy; ±0.6 kcal/mol)

C=C(O)NC(C)CO → C=C([O-])[NH2+]C(C)CO ([1,3] hydrogen shift)

Start (Å)
C 0.06 1.97 2.01
C -0.65 1.10 1.30
O -1.95 1.35 0.98
N -0.18 -0.14 0.82
C 0.29 -0.16 -0.58
C -0.84 0.04 -1.57
C 0.96 -1.49 -0.81
O 2.03 -1.61 0.12
H -0.41 2.85 2.43
H 1.11 1.80 2.18
H -2.34 0.49 0.77
H 0.59 -0.45 1.40
H 1.04 0.63 -0.73
H -1.61 -0.72 -1.42
H -0.47 -0.05 -2.59
H -1.30 1.02 -1.46
H 0.23 -2.29 -0.66
H 1.33 -1.54 -1.83
H 2.37 -2.50 0.10

Saddle point (Å), 33.6 kcal/mol above the start
C 0.12 2.22 1.57
C -0.75 1.23 1.33
O -2.04 1.07 1.42
N -0.35 -0.11 0.83
C 0.27 -0.18 -0.51
C -0.75 0.17 -1.57
C 0.85 -1.56 -0.70
O 1.76 -1.78 0.37
H -0.23 3.18 1.93
H 1.17 2.06 1.41
H -1.59 -0.12 0.98
H 0.21 -0.63 1.50
H 1.09 0.54 -0.52
H -1.54 -0.57 -1.60
H -0.27 0.21 -2.55
H -1.19 1.14 -1.37
H 0.04 -2.30 -0.68
H 1.35 -1.61 -1.67
H 2.12 -2.67 0.30

Product (Å), 15.5 kcal/mol from the start
C 0.11 2.19 1.62
C -0.91 1.35 1.32
O -2.13 1.32 1.26
N -0.30 -0.12 0.88
C 0.25 -0.17 -0.50
C -0.80 0.24 -1.50
C 0.80 -1.55 -0.76
O 1.71 -1.85 0.29
H -0.11 3.19 1.93
H 1.13 1.86 1.59
H -1.13 -0.71 0.95
H 0.40 -0.45 1.54
H 1.08 0.55 -0.50
H -1.63 -0.47 -1.50
H -0.37 0.25 -2.50
H -1.20 1.22 -1.27
H -0.02 -2.28 -0.78
H 1.30 -1.56 -1.73
H 2.10 -2.71 0.14

Changing bonds at start, saddle and product (Å; atoms numbered as listed): O3-H11 0.96, 1.34, 2.29; N4-H11 2.26, 1.24, 1.02


C[C@@H]1C[C@@]2(ON1)O[C@H]2S → C[C@@H]1C[C@@](O)(C=S)ON1

Start (Å)
C 1.71 -0.72 1.67
C 0.46 -0.01 1.21
C -0.18 -0.58 -0.06
C -0.65 0.67 -0.76
O -0.38 1.76 0.05
N 0.75 1.39 0.87
O -0.32 0.83 -2.15
C -1.70 0.83 -1.75
S -2.77 -0.47 -2.33
H 1.49 -1.75 1.95
H 2.14 -0.22 2.54
H 2.46 -0.74 0.88
H -0.28 0.02 2.01
H -1.01 -1.26 0.15
H 0.55 -1.10 -0.68
H 1.54 1.40 0.23
H -2.19 1.79 -1.82
H -1.96 -1.48 -1.99

Saddle point (Å), 36.1 kcal/mol above the start
C 1.59 -0.81 1.73
C 0.41 -0.01 1.24
C -0.33 -0.61 0.04
C -0.72 0.63 -0.72
O -0.26 1.73 -0.06
N 0.84 1.31 0.77
O -0.37 0.66 -2.19
C -1.84 0.82 -1.63
S -2.59 -0.61 -2.31
H 1.27 -1.78 2.10
H 2.11 -0.29 2.54
H 2.31 -0.99 0.92
H -0.29 0.17 2.06
H -1.21 -1.20 0.31
H 0.32 -1.23 -0.56
H 1.61 1.18 0.11
H -2.22 1.82 -1.76
H -0.93 -0.39 -2.56

Product (Å), -10.9 kcal/mol from the start
C 1.60 -0.79 1.57
C 0.34 -0.06 1.17
C -0.41 -0.67 -0.03
C -0.70 0.55 -0.89
O -0.48 1.66 -0.06
N 0.64 1.32 0.77
O 0.23 0.67 -1.97
C -2.08 0.73 -1.47
S -3.16 -0.43 -1.71
H 1.38 -1.80 1.91
H 2.11 -0.26 2.38
H 2.29 -0.86 0.72
H -0.34 0.00 2.02
H -1.34 -1.17 0.27
H 0.20 -1.39 -0.57
H 1.42 1.28 0.12
H -2.27 1.76 -1.78
H 0.25 -0.17 -2.44

Changing bonds at start, saddle and product (Å; atoms numbered as listed): O7-C8 1.44, 1.58, 2.36; S9-H18 1.34, 1.69, 3.50; O7-H18 2.84, 1.24, 0.96